Computed reactions and their energies (gas phase, no zero-point energy; relative to separate molecules; ±4 kJ/mol)

Start: CN=[N+]=[N-].CP(C)COS(C)(=O)=O
  C/N=N\N=P(C)(C)COS(C)(=O)=O   reaction energy -42 kJ/mol
  C/N=N/N(COS(C)(=O)=O)P(C)C   reaction energy -74 kJ/mol
  C/N=N/N(C)S(=O)(=O)OCP(C)C   reaction energy -9 kJ/mol